Lowest calculated barriers found (gas phase, electronic energies; products apart)

**NC(N)P(CO)OS**

| product | reaction energy (kJ/mol) | barrier (kJ/mol) |
|---|---|---|
| NC(N)=[P+]([O-])CO.S | -58 ± 2 | 129 ± 9 |
| N.N=CP(CO)OS | 79 ± 2 | 238 ± 2 |